Computed barriers and reaction energies (gas phase, no zero-point energy; reactants and products apart; closed-shell steps only)

CO[C:2](=O)[O:1]CCC[OH+:3][BH2-:4]C → CO[CH:2]=O.C[BH:4][O:1]CCC[OH:3] (fragmentation): broken O1-C2, O3-B4, B4-H5; formed O1-B4, C2-H5; ΔE = -85 ± 3 kJ/mol, activation energy 147 ± 3 kJ/mol

COC(=O)OCC[CH2:1][OH+:2][BH2-:3]C → COC(=O)OCC[CH3:1].C[BH:3][OH:2] (fragmentation): broken C1-O2, B3-H4; formed C1-H4; ΔE = -173 ± 3 kJ/mol, activation energy 257 ± 4 kJ/mol

---

CO/[C:4](N)=C\[NH2:5].O=[C:2]1[CH:1]=P[CH2:3]1 → CO[C@:4](N)(C=[NH:5])[C@H:1](P=[CH2:3])[CH:2]=O (two become one): broken C2-C3, N5-H6; formed C1-C4, C2-H6; ΔE = -56 ± 3 kJ/mol, activation energy 284 ± 9 kJ/mol